Substituent effects on [R]C#N with imidazole (addition), computed (gas phase, no zero-point energy; relative to separate molecules; lowest routes found; from a machine-learned potential, ±0.7 kcal/mol)

R = dimethylamino: CN(C)C#N.c1c[nH]cn1 → CN(C)C(=N)n1ccnc1

| R | barrier (kcal/mol) | reaction energy (kcal/mol) |
|---|---|---|
| dimethylamino | 38 | -17 |
| 2-hydroxyethyl | 46 | -6 |
| ethyl | 46 | -6 |
| dimethylphosphino | 47 | -3 |
| trifluoromethoxy | 48 | -27 |
| formyl | 49 | -13 |
| trifluoromethyl | 51 | -16 |
| H | 52 | -10 |
| cyano | 54 | -13 |